Easiest reactions found, calculated (electronic energies, gas phase; products apart; closed-shell steps only; machine-learned potential)

From CSc1ccc(OP(=O)(O)O)o1
* CS#C/C=C\C(=O)OP(=O)(O)O, activation energy 138 ± 4 kJ/mol   ΔE 131 ± 4 kJ/mol
* O=P(O)(O)O[C@H]1C=C[C@]2(CS2)O1, activation energy 320 ± 4 kJ/mol   ΔE 22 ± 4 kJ/mol

From CC(=O)Cc1ccc(CO)o1
* C/C(O)=C\c1ccc(CO)o1, activation energy 279 ± 2 kJ/mol   ΔE 32 ± 2 kJ/mol
* C=C1CC=C(CO)O1.C=C=O, activation energy 297 ± 2 kJ/mol   ΔE 182 ± 2 kJ/mol
* CC(=O)CC1=CCC2(CO2)O1, activation energy 306 ± 2 kJ/mol   ΔE 97 ± 2 kJ/mol
* CC(=O)C=C=C/C=C(\O)CO, activation energy 340 ± 2 kJ/mol   ΔE 138 ± 2 kJ/mol
* CC(=O)CC1C=C/C(=C\O)O1, activation energy 350 ± 2 kJ/mol   ΔE 66 ± 2 kJ/mol
* C=O.CC(=O)Cc1ccco1, activation energy 355 ± 9 kJ/mol   ΔE 88 ± 2 kJ/mol
* CC(=O)/C=C1/C=CC(CO)O1, activation energy 368 ± 2 kJ/mol   ΔE 40 ± 2 kJ/mol

From Fc1ccc(Cl)o1
* O=C(F)C=C=CCl, activation energy 300 ± 2 kJ/mol   ΔE 41 ± 2 kJ/mol
* O=C(Cl)C=C=CF, activation energy 352 ± 2 kJ/mol   ΔE 85 ± 2 kJ/mol
* O=C(Cl)CC#CF, activation energy 434 ± 2 kJ/mol   ΔE 141 ± 2 kJ/mol

From C#CCc1ccc([SiH3])o1
* [SiH3]C1=CC2C=CC=C2O1, activation energy 286 ± 3 kJ/mol   ΔE -14 ± 3 kJ/mol
* C#C[C@H]1[C@@H]2C=C([SiH3])O[C@H]12, activation energy 305 ± 9 kJ/mol   ΔE 112 ± 3 kJ/mol
* [SiH3]c1ccc(C2C=C2)o1, activation energy 305 ± 3 kJ/mol   ΔE 77 ± 3 kJ/mol
* C#CCC1=CC=C[SiH2]O1, activation energy 339 ± 3 kJ/mol   ΔE -114 ± 3 kJ/mol
* C1=C2O[C@]34C[C@]3(C[SiH2]2)[C@@H]14, activation energy 359 ± 3 kJ/mol   ΔE 175 ± 3 kJ/mol
* C#CCC=C=CC(=O)[SiH3], activation energy 414 ± 3 kJ/mol   ΔE 164 ± 3 kJ/mol

From CC(C)(C)c1ccc(N=[N+]=[N-])o1
* CC(C)(C)C(=O)/C=C\C#N.N#N, activation energy 108 ± 4 kJ/mol   ΔE -206 ± 4 kJ/mol
* CC(C)(C)C1=C[C@H]2N3N=N[C@]23O1, activation energy 301 ± 9 kJ/mol   ΔE 236 ± 4 kJ/mol

From Oc1ccc(-c2ccc(Cl)cc2)o1
* O=C=C/C=C(\O)c1ccc(Cl)cc1, activation energy 267 ± 4 kJ/mol   ΔE 71 ± 4 kJ/mol

From [N-]=[N+]=Cc1ccc(F)o1
* C#C/C=C\C(=O)F.N#N, activation energy 131 ± 3 kJ/mol   ΔE -141 ± 3 kJ/mol
* FC1=CC2N=NC=C2O1, activation energy 137 ± 3 kJ/mol   ΔE 73 ± 3 kJ/mol
* FC1=C[C@H]2N3N=C[C@]23O1, activation energy 294 ± 9 kJ/mol   ΔE 191 ± 3 kJ/mol

From N#Cc1ccc(CN)o1
* N#CC(=O)/C=C\C=C\N, activation energy 336 ± 3 kJ/mol   ΔE 38 ± 3 kJ/mol
* N#C[C@H]1C=C[C@@]2(CN2)O1, activation energy 350 ± 3 kJ/mol   ΔE 138 ± 3 kJ/mol
* N#CC1C=C/C(=C/N)O1, activation energy 351 ± 3 kJ/mol   ΔE 55 ± 3 kJ/mol
* C=N.N#Cc1ccco1, activation energy 355 ± 3 kJ/mol   ΔE 108 ± 3 kJ/mol
* N#CC1=CCC2(CN2)O1, activation energy 366 ± 3 kJ/mol   ΔE 120 ± 3 kJ/mol
* N#CC=C=CC(=O)CN, activation energy 382 ± 3 kJ/mol   ΔE 114 ± 3 kJ/mol
* N#CC(=O)C=C=CCN, activation energy 387 ± 3 kJ/mol   ΔE 134 ± 3 kJ/mol
* N#CC12CC=C(CN1)O2, activation energy 507 ± 3 kJ/mol   ΔE 275 ± 3 kJ/mol